Easiest reactions found, calculated (gas phase, no zero-point energy; reactants and products apart; ±0.3 kcal/mol)

reaction, reaction energy, barrier (kcal/mol)
C#CCN.[SiH4]>>C#CCN[SiH3].[H][H],-5.3,44.7
C#CCN.[SiH4]>>NC/C=C/[SiH3],-43.9,52.2
C#CCN.[SiH4]>>C=C([SiH3])CN,-43.4,54.8
C#CCN.[SiH4]>>NCC#C[SiH3].[H][H],-4.7,71.3
C#CCO.[SiH4]>>C#CCO[SiH3].[H][H],-15.0,40.3
C#CCO.[SiH4]>>C=C([SiH3])CO,-44.5,48.0
C#CCO.[SiH4]>>OC/C=C/[SiH3],-45.2,51.7
C#CCO.[SiH4]>>OCC#C[SiH3].[H][H],-4.4,69.3